Calculated reactions, lowest barriers found (gas phase, electronic energies; reactants and products apart; closed-shell steps only; machine-learned potential, ±0.6 kcal/mol)

**C=C(SC)C(=O)CCC**

| product | barrier (kcal/mol) | reaction energy (kcal/mol) | kind |
|---|---|---|---|
| C=C=C(O)CCC.C=S | 59 | +52 |  |
| C=C1SC1(CCC)OC | 71 | +23 |  |
| [CH-]=C([SH+]C)C(=O)CCC | 74 | +71 | [1,3] hydrogen shift |

**CC1NC1=S.CON(C)CO**

| product | barrier (kcal/mol) | reaction energy (kcal/mol) | kind |
|---|---|---|---|
| CON(C)COC(=S)C(C)N | 30 | -41 |  |
| CCNC(=S)OCN(C)OC | 48 | -49 |  |

**C[C@@H](N)[C@@H](O)[C@@H](C)Cl**

| product | barrier (kcal/mol) | reaction energy (kcal/mol) | kind |
|---|---|---|---|
| C=C[C@H](O)[C@@H](C)N.Cl | 59 | +21 | loss of hydrogen chloride |
| C[C@H](O)[C@@H](Cl)[C@@H](C)N | 61 | -1 |  |
| [CH2-][C@@H]([NH3+])[C@@H](O)[C@@H](C)Cl | 75 | +73 | [1,3] hydrogen shift |
| C/C(N)=C/C(C)Cl.O | 78 | +7 | loss of water |
| C/C(Cl)=C\C(C)N.O | 80 | +16 | loss of water |
| CC(Cl)C=O.CCN | 101 | +21 |  |

**C=NCO[C@@]1(C)OC[C@@H](C)O1**

| product | barrier (kcal/mol) | reaction energy (kcal/mol) | kind |
|---|---|---|---|
| C=C1OCC(C)O1.C=NCO | 57 | +27 |  |
| C=NCOC(=C)OCC(C)O | 67 | +23 |  |
| C=CCOC(C)(O)OCN=C | 74 | +17 |  |
| C=NCOCC(C)OC(C)=O | 79 | -6 |  |
| C=NCOC(C)=O.CC(C)=O | 84 | -6 | loss of acetone |